Substituent effects on [R]CS(=O)(=O)Cl with chloride (substitution at carbon), calculated (electronic energies, gas phase; relative to the pair in contact; lowest routes found; from a machine-learned potential)

R = oxiranyl: O=S(=O)(Cl)CC1CO1.[Cl-] → ClCC1CO1.O=S([O-])Cl

barrier, kcal/mol
COCS(=O)(=O)Cl.[Cl-] → COCCl.O=S([O-])Cl: 9.5 ± 0.6
O=C(O)CS(=O)(=O)Cl.[Cl-] → O=C(O)CCl.O=S([O-])Cl: 14.3 ± 0.6
COC(=O)CS(=O)(=O)Cl.[Cl-] → COC(=O)CCl.O=S([O-])Cl: 14.6 ± 0.7
O=CCS(=O)(=O)Cl.[Cl-] → O=CCCl.O=S([O-])Cl: 14.9 ± 0.6
CS(=O)(=O)Cl.[Cl-] → CCl.O=S([O-])Cl: 16.7 ± 0.4
C#CCS(=O)(=O)Cl.[Cl-] → C#CCCl.O=S([O-])Cl: 17.0 ± 0.6
N#Cc1ccc(CS(=O)(=O)Cl)cc1.[Cl-] → N#Cc1ccc(CCl)cc1.O=S([O-])Cl: 17.1 ± 1.0
C=CCS(=O)(=O)Cl.[Cl-] → C=CCCl.O=S([O-])Cl: 17.6 ± 0.6
O=S(=O)(Cl)Cc1ccccc1.[Cl-] → ClCc1ccccc1.O=S([O-])Cl: 17.8 ± 0.8
O=S(=O)(Cl)Cc1ccc(C(F)(F)F)cc1.[Cl-] → FC(F)(F)c1ccc(CCl)cc1.O=S([O-])Cl: 18.0 ± 1.1
C#CCCS(=O)(=O)Cl.[Cl-] → C#CCCCl.O=S([O-])Cl: 19.9 ± 0.6
O=S(=O)(Cl)CC1CO1.[Cl-] → ClCC1CO1.O=S([O-])Cl: 21.1 ± 0.6
COCCS(=O)(=O)Cl.[Cl-] → COCCCl.O=S([O-])Cl: 21.3 ± 0.6
O=S(=O)(Cl)CCc1ccccc1.[Cl-] → ClCCc1ccccc1.O=S([O-])Cl: 21.4 ± 0.9
O=S(=O)(Cl)CB(O)O.[Cl-] → O=S([O-])Cl.OB(O)CCl: 25.3 ± 0.6